Isomers by computed energy, kJ/mol (gas phase, electronic energies; best shapes found; ±1.7 kJ/mol)

CC#CC1=CN=CC1  0
C=C=C=C1CC=NC1  67
C=C=C1[C@@H]2CC=N[C@H]12  110

---

CCCC1=CC(O)CCO1  0
C=CC(O)CC(=O)CCC  13
CCCC(=O)[C@H]1CC[C@H]1O  25
C=CC(O)/C=C(\O)CCC  53
CCC/C(O)=C/C1(O)CC1  90